Loss of ethane, calculated (gas phase, no zero-point energy; products apart; closed-shell steps only; ±3 kJ/mol)

barrier, reaction energy in kJ/mol
CCC(C)/C(O)=C(/O)S → C/C=C(\O)C(O)=S.CC: 276, 16
CCC(=O)CC(F)OC → CC.COC(F)C=C=O: 375, 124
CCC(N)(CC)O[SiH3] → CC.CCC(=N)O[SiH3]: 397, 40
CCC(N)(O)PNO → CC.N=C(O)PNO: 406, 49
CCC(=N)CC(=C=O)CO → CC.N#CCC(=C=O)CO: 426, 46